Easiest reactions found, calculated (gas phase, no zero-point energy; products apart; machine-learned potential)

reaction, reaction energy, barrier (kcal/mol)
FC(F)(Br)CC1CC1 -> Br.FC(F)=CC1CC1 | 26 ± 1 | 54 ± 1
FC(F)(Br)CC1CC1 -> C=CCCC(F)(F)Br | -5 ± 1 | 70 ± 1
FC(F)(Br)CC1CC1 -> F.F/C(Br)=C/C1CC1 | 22 ± 1 | 71 ± 1
FC(F)(Br)CC1CC1 -> F.F/C(Br)=C\C1CC1 | 24 ± 1 | 72 ± 1
FC(F)(Br)CC1CC1 -> FC(F)(CBr)C1CC1 | -3 ± 1 | 78 ± 1
FC(F)(Br)CC1CC1 -> CC/C=C/C(F)(F)Br | -5 ± 1 | 93 ± 1
FC(F)(Br)CC1CC1 -> FCC[C@H]1C[C@]1(F)Br | 12 ± 1 | 117 ± 2